Computed activation energies (gas phase, electronic energies; machine-learned potential, ±4 kJ/mol)

product, barrier (kJ/mol)

From CC(C)NC(=S)N[Si](C)(C)C
CC(C)N/C(S)=N\[Si](C)(C)C	178  ([1,3] hydrogen shift)
CC(C)/N=C(\[S-])[NH2+][Si](C)(C)C	201  ([1,3] hydrogen shift)
CC(C)[NH2+]/C([S-])=N/[Si](C)(C)C	202  ([1,3] hydrogen shift)
CC(C)SC(=N)N[Si](C)(C)C	291  ([1,3] shift of a group)
C=CC.C[Si](C)(C)NC(N)=S	346  (loss of propene)
From CC#CNC(=S)NOC(F)(F)F
CC#CN/C(S)=N\OC(F)(F)F	136  ([1,3] hydrogen shift)
CC=C=[NH+]/C([S-])=N/OC(F)(F)F	196  ([1,5] hydrogen shift)
CC=C=NC(=S)NOC(F)(F)F	307
C/C=C1/N=C(NOC(F)(F)F)S1	319
From Nc1ccc(NC(=S)N[SiH3])cc1
Nc1ccc(N/C(S)=N\[SiH3])cc1	171  ([1,3] hydrogen shift)
Nc1ccc(/N=C(\[S-])[NH2+][SiH3])cc1	213  ([1,3] hydrogen shift)
Nc1ccc([NH2+]/C([S-])=N/[SiH3])cc1	214  ([1,3] hydrogen shift)
NC1=C[C@@H]2SC(N[SiH3])=N[C@@H]2C=C1	324
NC1=CC/C(=N/C(=S)N[SiH3])C=C1	338  ([1,3] hydrogen shift)